Calculated relative energies of isomers, kcal/mol (gas phase, electronic energies; best shapes found; machine-learned potential, ±0.5 kcal/mol)

CC(C)=CC(=O)C(C)(O)O < CC(=O)C(O)(O)C=C(C)C < CC(C)=C=C(O)C(C)(O)O
0, 4, 27